Isomers, calculated energies in eV (electronic energies, gas phase; best shapes found; ±0.03 eV)

| isomer | energy |
|---|---|
| C=CCNC(=O)C(=C)C | 0.00 |
| C=C(C)C1(O)CC=CN1 | 0.33 |
| C=C(C)[C@]12C[C@H](CN1)O2 | 1.20 |
| C=C(C)C1=[NH+]CC([O-])C1 | 1.93 |